Computed reactions, easiest found (gas phase, electronic energies; products apart; closed-shell steps only; from a machine-learned potential)

{"reactant": "CN(CBr)CCCF", "reactions_kj_mol": [{"product": "C=CCF.CNCBr", "barrier": 301, "reaction_energy": 94, "error": 2}, {"product": "C=NC.FCCCBr", "barrier": 324, "reaction_energy": 88, "error": 3}, {"product": "C=C.CN(CF)CBr", "barrier": 324, "reaction_energy": 101, "error": 3, "type": "loss of ethylene"}, {"product": "C=NCCCF.CBr", "barrier": 328, "reaction_energy": 86, "error": 3, "type": "loss of bromomethane"}, {"product": "C/N=C/CCF.CBr", "barrier": 380, "reaction_energy": 76, "error": 9, "type": "loss of bromomethane"}]}